Substituent effects on [R]C(O)CC=O, computed (gas phase, no zero-point energy; closed-shell steps only; lowest routes found)

R = carboxy: O=CCC(O)C(=O)O → O=C(O)[C@H]1C[C@H](O)O1

| R | barrier (kcal/mol) | reaction energy (kcal/mol) |
|---|---|---|
| tert-butyl | 52.3 ± 0.4 | 11.0 ± 0.4 |
| methylsulfonyl | 52.4 ± 0.6 | 11.5 ± 0.6 |
| trimethylsilyl | 52.6 ± 0.6 | 12.6 ± 0.6 |
| ethyl | 53.5 ± 0.3 | 12.6 ± 0.3 |
| silyl | 53.5 ± 0.4 | 12.9 ± 0.4 |
| amino | 53.6 ± 0.4 | 11.4 ± 0.4 |
| ethynyl | 54.3 ± 0.3 | 12.2 ± 0.3 |
| H | 54.6 ± 0.2 | 13.6 ± 0.2 |
| hydroxymethyl | 54.8 ± 0.3 | 13.6 ± 0.3 |
| methoxymethyl | 54.8 ± 0.3 | 13.2 ± 0.3 |
| mercapto | 54.9 ± 0.4 | 12.1 ± 0.4 |
| trifluoromethyl | 55.1 ± 0.7 | 12.1 ± 0.6 |
| oxiranyl | 55.1 ± 0.3 | 12.8 ± 0.3 |
| difluoromethyl | 55.2 ± 0.6 | 12.7 ± 0.6 |
| cyanomethyl | 55.2 ± 0.6 | 12.2 ± 0.6 |
| 2-oxopropyl | 55.3 ± 0.4 | 13.8 ± 0.4 |
| carboxy | 55.5 ± 0.4 | 12.6 ± 0.3 |
| propargyl | 55.8 ± 0.3 | 13.3 ± 0.3 |
| acetyl | 55.9 ± 0.3 | 14.1 ± 0.3 |
| hydroxy | 56.0 ± 0.3 | 13.1 ± 0.2 |
| formyl | 56.2 ± 0.3 | 14.5 ± 0.3 |
| carbamoyl | 56.5 ± 0.6 | 13.9 ± 0.6 |
| fluoro | 58.0 ± 0.4 | 13.2 ± 0.4 |